Calculated relative energies of isomers, kJ/mol (gas phase, no zero-point energy; best shapes found; from a machine-learned potential, ±2 kJ/mol)

O=C1SCC=C1Br < Oc1sccc1Br < O=C=C(Br)/C=C\S < O=C=C(Br)CC=S
0, 21, 152, 159

---

C[C@@H]1CSN[C@H]1C < C/C=N\SCCC < C=CC(C)CSN < C=C(C)C(C)NS < C[C-]1CS[NH2+]C1C
0, 41, 65, 79, 301

---

N=C(C(F)Br)C1CC1 < F[C@@]1(C2CC2)N[C@H]1Br < F/N=C(/CBr)C1CC1 < C=C/C=C(\CBr)NF < FN/C(=C\Br)C1CC1 < CC[C@@H]1/C(=N/F)[C@H]1Br
0, 69, 155, 168, 213, 228

---

C1=CC(C2CC2)C=CN1 < C1=NC[C@@H]2[C@H]1[C@@H]2C1CC1 < C1=C(C2CC2)C[C@@H]2N[C@H]12
0, 48, 66